Calculated reactions, lowest barriers found (gas phase, no zero-point energy; reactants and products apart; closed-shell steps only)

reaction, reaction energy, barrier (kcal/mol)
CCOO.NO>>CCO.[O-][NH2+]O,-16 ± 1,40 ± 1
CC[SiH2]C(C)C=S>>C/C=C\S[SiH2]CC,-14 ± 1,27 ± 1
CC[SiH2]C(C)C=S>>CC[Si@@H]1SC[C@@H]1C,-25 ± 1,48 ± 1
CC[SiH2]C(C)C=S>>CC[SiH2]/C(C)=C/S,0 ± 1,50 ± 1
CC[SiH2]C(C)C=S>>CC[Si@@H]1[C@H](C)[C@@H]1S,12 ± 1,50 ± 1
CC[SiH2]C(C)C=S>>CC[SiH2]/C(C)=C\S,2 ± 1,54 ± 1
CC[SiH2]C(C)C=S>>C/C=C\S.CC=[SiH2],52 ± 1,55 ± 1
CC[SiH2]C(C)C=S>>C[C@@H]1[SiH2]CC[C@H]1S,-12 ± 1,68 ± 1
C=CN1CN=CC(O)O1>>C/C=N\C/N=C\C(=O)O,-43 ± 1,44 ± 1
C=CN1CN=CC(O)O1>>C=N[C@@H]1CC=NO[C@H]1O,-9 ± 1,46 ± 1
C=CN1CN=CC(O)O1>>C/C=N/C/N=C\C(=O)O,-47 ± 1,48 ± 1
C=CN1CN=CC(O)O1>>C#N.C=CN=C.O=CO,-17 ± 1,49 ± 2
C=CN1CN=CC(O)O1>>C=CN(O)C/N=C\C=O,14 ± 1,53 ± 1
C=CN1CN=CC(O)O1>>C=CNO/C(O)=C\N=C,17 ± 1,69 ± 1
C=CN1CN=CC(O)O1>>C=CN1C=NC=CO1.O,17 ± 1,74 ± 1
CO[C@@H](OCBr)[C@H]1OCC1=O>>CO/C=C1\OCC1=O.OCBr,17 ± 1,64 ± 1
CO[C@@H](OCBr)[C@H]1OCC1=O>>CO[C@@H](OCBr)[C@]12CO[C@H]1O2,25 ± 1,67 ± 1
CO[C@@H](OCBr)[C@H]1OCC1=O>>CO[C@@H](OCBr)C(=O)[C@H]1CO1,5 ± 1,79 ± 1
CO[C@@H](OCBr)[C@H]1OCC1=O>>CO[C@@H](OCBr)[C@H]1OC=C1O,17 ± 1,82 ± 1
CO[C@@H](OCBr)[C@H]1OCC1=O>>COC(C=O)OCBr.[C]1CO1,69 ± 1,86 ± 1
CO[C@@H](OCBr)[C@H]1OCC1=O>>O=C1COCC(OCBr)OC1,-21 ± 1,87 ± 1
CO[C@@H](OCBr)[C@H]1OCC1=O>>COC(OCBr)C1=C(O)CO1,18 ± 1,91 ± 1
C=C(C)C(=C)SN[SiH3]>>C=C(C)[C-](C[SiH3])[S+]=N,24 ± 1,38 ± 1
C=C(C)C(=C)SN[SiH3]>>CC1=C(SN[SiH3])CC1,7 ± 1,41 ± 1
C=C(C)C(=C)SN[SiH3]>>CC(C)=C1C[SiH2]NS1,-23 ± 1,57 ± 1
C=C(C)C(=C)SN[SiH3]>>C=C1SN[SiH2]C1(C)C,-17 ± 1,58 ± 1
C[C@@]1(N)C[C@@]2([SiH3])O[C@H]21>>C[C@@]1(N)C[C@]1([SiH3])C=O,-23 ± 1,41 ± 1
C[C@@]1(N)C[C@@]2([SiH3])O[C@H]21>>CC1(N)C/C1=C\O[SiH3],-22 ± 1,43 ± 1
C[C@@]1(N)C[C@@]2([SiH3])O[C@H]21>>C[C@@]1(N)C=C([SiH3])[C@H]1O,-12 ± 1,61 ± 1
C[C@@]1(N)C[C@@]2([SiH3])O[C@H]21>>C[C@@]1(N)CC(=[SiH2])[C@H]1O,4 ± 1,62 ± 1
C[C@@]1(N)C[C@@]2([SiH3])O[C@H]21>>C=C1C[C@@]2([SiH3])O[C@@H]12.N,21 ± 1,78 ± 1
BO.N#CCOO>>OB/N=C/COO,-30 ± 1,23 ± 1
BO.N#CCOO>>BN=C(O)COO,0 ± 1,29 ± 1
NC1=C(C(=O)N=O)SOC1>>N=C1COS/C1=C(/O)N=O,1 ± 2,9 ± 2
NC1=C(C(=O)N=O)SOC1>>N=C1CO[S+]=C1C(=O)N[O-],7 ± 2,45 ± 2
NC1=C(C(=O)N=O)SOC1>>NC(C=O)C(=S)C(=O)N=O,4 ± 2,62 ± 2
O=C=C=NOC1(F)CC1>>N#CC(=O)CCC(=O)F,-106 ± 1,10 ± 1
O=C=C=NOC1(F)CC1>>O=C=C(N=O)C1(F)CC1,-18 ± 1,54 ± 1
CC1=CC(O)S1>>CC(=S)/C=C/O,-8 ± 1,15 ± 1
CC1=CC(O)S1>>CC(=S)CC=O,-9 ± 1,50 ± 1
CC1=CC(O)S1>>C#CC.OC=S,26 ± 1,69 ± 1
C/N=C1/C[C@H]2CC[C@H]2C1>>C=C.CN=C1CC=CC1,21 ± 1,66 ± 2
C/N=C1/C[C@H]2CC[C@H]2C1>>CNC1=C[C@H]2CC[C@H]2C1,0 ± 1,69 ± 1
C/N=C1/C[C@H]2CC[C@H]2C1>>C=C(CC1C=CC1)NC,24 ± 1,70 ± 1
C/N=C1/C[C@H]2CC[C@H]2C1>>C/N=C1/C=CCCCC1,-6 ± 1,97 ± 1
N=C1CONC(=S)C1>>N=C1CON=C(S)C1,4 ± 1,34 ± 1
N=C1CONC(=S)C1>>NC1=CC(=S)NOC1,-5 ± 1,64 ± 1
N=C1CONC(=S)C1>>[NH2+]=C1CON=C([S-])C1,28 ± 1,67 ± 1
N=C1CONC(=S)C1>>N=C([S-])CC(=N)C=[OH+],23 ± 2,72 ± 2